Computed reactions and their energies (electronic energies, gas phase; reactants and products apart; closed-shell steps only; ±0.7 kcal/mol)

product, reaction energy (kcal/mol)

Start: C#N.CC(=O)OC1=CCC1
CC(=O)OC1=CCC1C=N	-10
CC(=O)/N=C\C1CCC1=O	-20
CC(=O)OC1(C=N)C=CC1	-7
C=NC1(OC(C)=O)C=CC1	-3
C=C(OC=N)OC1=CCC1	20
CC(=O)OC1=CC(C=N)C1	-10


Start: FC(F)C1=CCC1.c1c[nH]cn1
FC(F)C1=CC[C@H]1[C@@H]1CN=CN1	-5
FC(F)C1(C2C=NC=N2)CCC1	-15
FC(F)(C1=CCC1)C1C=NCN1	3


Start: C=C(C)C(C)(Br)C(O)O
CC(C)=C(C)Br.O=CO	-1
Br.C=C(C)C(=C)C(O)O	19
C/C(CBr)=C(/C)C(O)O	1
C=C(C)C(C)(Br)C=O.O	10
Br.C=C(C)C(C)=C(O)O	14
C=C(C)C(CBr)C(O)O	1
C=C(C)C(C)Br.O=CO	-1


Start: Br.O=C(O)C1=CCC1
OC(O)(Br)C1=CCC1	6
O.O=C(Br)C1=CCC1	6
OC(O)=C1CCC1Br	0
O=C(O)[C@H]1CC[C@@H]1Br	-24
O=C(O)C1(Br)CCC1	-21


Start: C=C(NOCCON)OC
CO/C(C)=N\OCCON	-13
COC1(OCCON)CN1	-23
C=C([N-]OCCON)[OH+]C	60


Start: Br.CC(=O)OC1=CCC1
CC(=O)OC1(Br)CCC1	-24
CC(=O)O[C@H]1CC[C@@H]1Br	-26
CC(=O)O/C(C)=C/CBr	-28
CC/C(=C\Br)OC(C)=O	-24